Isomers, calculated energies in kcal/mol (gas phase, electronic energies; best shapes found; ±0.3 kcal/mol)

isomer,energy
CC12CC=C1CCC2,0.0
C=C1CC=C1CCC,4.5
C=C=C(C=C)CCC,8.5
CCCC1=CC=C1C,37.3